Easiest reactions found, calculated (gas phase, no zero-point energy; products apart; from a machine-learned potential, ±0.6 kcal/mol)

# CC(CCS)P(=O)(O)O
  CC1CCSP1(O)(O)O   Ea = 20.7 kcal/mol, ΔE = 17.7 kcal/mol
  CC(CCS)P(=O)=O.O   Ea = 49.0 kcal/mol, ΔE = 45.6 kcal/mol  (loss of water)
  CCCCS.O=P(=O)O   Ea = 68.0 kcal/mol, ΔE = 43.8 kcal/mol
  CC(CCS)=P(O)(O)O   Ea = 68.6 kcal/mol, ΔE = 45.6 kcal/mol  ([1,3] hydrogen shift)